Partners for C[Si](C)(Cl)CC(F)(F)F: lowest calculated barriers found (gas phase, no zero-point energy; reactants and products apart; closed-shell steps only; from a machine-learned potential, ±0.8 kcal/mol)

| partner | products | barrier (kcal/mol) | reaction energy (kcal/mol) |
|---|---|---|---|
| hydroxyborane | C[Si](C)(CC(F)(F)F)[OH+][BH2-]Cl | 20.8 | -1.1 |
| formic acid | CC(F)(F)F.C[Si](C)(Cl)OC=O | 53.5 | -24.4 |
| vinyl alcohol | C=CO[Si](C)(C)Cl.CC(F)(F)F | 52.6 | -25.8 |
| borane | BC.C[SiH](Cl)CC(F)(F)F | 16.2 | 1.6 |
| ammonia | C.C[Si](N)(Cl)CC(F)(F)F | 57.7 | -14.7 |
| hydrazoic acid | CN(N=N)[Si](C)(Cl)CC(F)(F)F | 55.0 | -17.4 |